Calculated reaction energies (gas phase, no zero-point energy; relative to separate molecules; products apart, ions in contact; closed-shell steps only; from a machine-learned potential, ±0.5 kcal/mol)

N.NC(=O)CC(F)(F)F
* NC(N)(O)CC(F)(F)F, energy change +4.5 kcal/mol

---

C=C(CC)CNC(C)C
* C=C(CC)CN.C=CC, energy change +20.1 kcal/mol
* C.C=C(CC)C/N=C\C, energy change +16.4 kcal/mol

---

C=[N+](CF)COC
* C=O.C=[N+](C)CF, energy change -0.5 kcal/mol
* CO/C=[N+](\C)CF, energy change -19.0 kcal/mol
* CO.FC=[N+]1CC1, energy change +22.9 kcal/mol
* C=[N+](CF)CCO, energy change -12.7 kcal/mol
* C=O.C=[N+]=C.CF, energy change +28.7 kcal/mol
* C=[N+]1CCOC1.F, energy change -16.2 kcal/mol

---

N#C/C=C/CCO.[CH2-][S+](C)C
* C[S+](C)CC([CH-]C#N)CCO, energy change -12.8 kcal/mol
* [CH2-][S+](C)CC(C#N)CCCO, energy change -21.2 kcal/mol